Calculated reactions, lowest barriers found (gas phase, electronic energies; products apart; closed-shell steps only; from a machine-learned potential)

product, reaction energy, barrier (kcal/mol)

Start: CPBr
Br.C=P	41.0 ± 0.3	63.4 ± 0.2
PCBr	21.1 ± 0.2	78.0 ± 0.3
C=PBr.[H][H]	34.6 ± 0.2	86.0 ± 0.3

---

Start: Cc1ccc(PCC(=O)O)cc1
Cc1ccc(PC=C(O)O)cc1	20.3 ± 0.8	71.3 ± 0.8
CPc1ccc(C)cc1.O=C=O	-4.6 ± 0.8	75.2 ± 0.8
C=Pc1ccc(C)cc1.O=CO	29.1 ± 0.8	83.1 ± 0.8